Isomers, calculated energies in kJ/mol (electronic energies, gas phase; best shapes found; from a machine-learned potential, ±2 kJ/mol)

CC(=O)N/C=C\C#[NH+] < CC(=O)/[NH+]=C/CC#N < C=C(O)/[NH+]=C/CC#N < CC(=[OH+])/N=C/CC#N < CC1=[NH+]C2CC2=NO1
0, 4, 38, 51, 268